Calculated reactions, lowest barriers found (electronic energies, gas phase; relative to separate molecules; from a machine-learned potential, ±4 kJ/mol)

Reactant: B/C(F)=C/CS.FC(=S)/N=C/Cl
Product: FC(=S)[N+]1=CC(CS)C(F)[BH-]1Cl
Barrier: 119 kJ/mol
Reaction energy: -306 kJ/mol

Reactant: B/C(F)=C/CS.FC(=S)/N=C/Cl
Product: B=C(F)[C@@H](CS)S[C@@H](F)/N=C/Cl
Barrier: 177 kJ/mol
Reaction energy: +85 kJ/mol